Computed reactions, easiest found (gas phase, no zero-point energy; products apart, ions in contact; closed-shell steps only; ±0.03 eV)

OC#CPO
  O.O=C=C=P   ΔE = 0.48 eV, barrier 1.43 eV  (loss of water)
  O[C]/C=P\O   ΔE = 0.29 eV, barrier 1.90 eV  ([1,2] hydrogen shift)
  OC=C=PO   ΔE = -0.62 eV, barrier 1.93 eV  ([1,3] hydrogen shift)
  O=C=CPO   ΔE = -1.43 eV, barrier 2.52 eV
  C#CO.O=P   ΔE = 1.41 eV, barrier 2.61 eV
  O=PC#CO.[H][H]   ΔE = 1.07 eV, barrier 3.04 eV  (loss of hydrogen)

CB(N)C(C)(S)CSN
  CB(N)C(C)(S)C=S.N   ΔE = 0.29 eV, barrier 2.47 eV  (loss of ammonia)
  CBN.CC(=S)CSN   ΔE = 1.06 eV, barrier 2.62 eV
  C=C(CSN)B(C)N.S   ΔE = 0.80 eV, barrier 2.66 eV  (loss of hydrogen sulfide)
  C=C(S)CSN.CBN   ΔE = 1.26 eV, barrier 2.77 eV
  CB(N)/C(C)=C\SN.S   ΔE = 0.74 eV, barrier 2.89 eV  (loss of hydrogen sulfide)
  CB(N)C(C)=S.CSN   ΔE = 0.83 eV, barrier 3.17 eV

C/C(O)=[NH+]/C(C)(C)CO
  CC(=O)[NH2+]C(C)(C)CO   ΔE = 0.74 eV, barrier 1.56 eV
  CC1=[NH+]C(C)(C)CO1.O   ΔE = -0.08 eV, barrier 2.23 eV  (loss of water)
  CC(=[OH+])N=C(C)C.CO   ΔE = 1.44 eV, barrier 4.25 eV  (loss of methanol)